Easiest reactions found, calculated (electronic energies, gas phase; products apart; closed-shell steps only)

Reactions of CC/C(B(C)C)=C(/C)O

| product | barrier (kcal/mol) | reaction energy (kcal/mol) |
|---|---|---|
| C.C=C(B(C)C)C(C)=O | 60.6 ± 0.7 | 12.1 ± 0.6 |
| CCC(B(C)C)C(C)=O | 66.8 ± 0.7 | -6.1 ± 0.6 |
| CB(C)CC/C=C(/C)O | 81.5 ± 0.7 | 5.7 ± 0.6 |
| C.CCC(=C=O)B(C)C | 87.5 ± 0.7 | 4.6 ± 0.6 |

Reactions of CC(=S)C1(Cl)CC1

| product | barrier (kcal/mol) | reaction energy (kcal/mol) |
|---|---|---|
| CC1=C(Cl)CCS1 | 42.2 ± 2.1 | -23.6 ± 0.5 |
| C=C(S)C1(Cl)CC1 | 59.0 ± 0.5 | 6.0 ± 0.5 |
| C=C(CCl)C(C)=S | 59.2 ± 2.1 | -7.2 ± 0.5 |
| C[C@]1(S)[C@H]2C[C@]21Cl | 70.8 ± 0.5 | 24.0 ± 0.5 |